Isomers by computed energy, kJ/mol (gas phase, no zero-point energy; best shapes found; ±2 kJ/mol)

CC(=N)/C(O)=C/C(N)=C/O  0
C/C(N)=C(\O)C1=C(N)C1O  138
C[C@@H](N)/C(O)=C1\C(=N)[C@@H]1O  152

N=C1CSC(=O)C1=O  0
CSC(=O)C(=O)C#N  25
C=[S+]/C(O)=C(\[O-])C#N  201
[CH2-][SH+]C(=O)C(=O)C#N  323

NCC1(C=O)CCOC1  0
COCCC1CNC1=O  4
COCCC(=C=O)CN  80
COCCC1=C(O)NC1  136

C=C(CC)C(=C)OCCC  0
CCCOC1=C(CC)CC1  39
C=C(CC)[C-](C)/[O+]=C/CC  168

NC(=O)C(=O)C(F)F  0
NC(=O)C(O)=C(F)F  32
N=C(O)C(=O)C(F)F  57
[NH2+]=C(O)C([O-])=C(F)F  154
O=C1NC1(O)C(F)F  159
N=C1OC1(O)C(F)F  168

C[Si](C)(C)OC(=C=O)CO  0
C[Si](C)(C)/C(O)=C(\O)C=O  23
C[Si](C)(C)C(=O)C(=O)CO  28
C[Si](C)(C)C(=O)/C(O)=C\O  33
C[Si](C)(C)C(=O)C1(O)CO1  92